Isomers, calculated energies in kcal/mol (electronic energies, gas phase; best shapes found)

| isomer | energy |
|---|---|
| CC(C)C=C1C=CC(=[NH2+])C=C1 | 0.0 |
| C[C+](C)Cc1ccc(N)cc1 | 27.8 ± 0.8 |
| CC(C)CC1=C=CC(=[NH2+])C=C1 | 62.7 ± 2.1 |

| isomer | energy |
|---|---|
| COC1=C(S)COC1N | 0.0 |
| C=C(S)C(N)(C=O)OC | 3.2 ± 0.6 |
| CO/C(C=N)=C(\S)CO | 8.0 ± 0.7 |

| isomer | energy |
|---|---|
| CN1C(=O)C(Cl)C1=S | 0.0 |
| CO/C(=C\Cl)N=C=S | 20.8 ± 0.6 |
| COC1=NC(=S)C1Cl | 29.3 ± 0.6 |
| COC1=C(Cl)C(=S)N1 | 42.9 ± 0.6 |
| COC1=NC(S)=C1Cl | 63.4 ± 0.6 |

| isomer | energy |
|---|---|
| C[C@]1(N)SC[C@H](S)S1 | 0.0 |
| CC(=N)SCC(S)S | 9.3 ± 0.6 |
| CC(=N)SC(S)CS | 10.1 ± 0.6 |
| C=C(N)SC(S)CS | 15.2 ± 0.6 |
| CC(N)(S)SCC=S | 18.6 ± 0.6 |

| isomer | energy |
|---|---|
| CC/N=C(\N)C(C)NC | 0.0 |
| CCN(C)/C(N)=C/NC | 18.3 ± 0.6 |
| CC[NH+](C)/C([NH-])=C/NC | 56.0 ± 0.6 |

| isomer | energy |
|---|---|
| C[C@H]1CO[C@H](O)O1 | 0.0 |
| C[C@H]1CO[C@@H](O)O1 | 0.0 |
| C=CCOC(O)O | 12.8 ± 0.3 |

| isomer | energy |
|---|---|
| C=NPCC#CC | 0.0 |
| C=C=C(C)CN=P | 7.2 ± 0.5 |
| C=[NH+][P-]CC#CC | 14.7 ± 0.5 |

| isomer | energy |
|---|---|
| C=CC(O)(F)C(C)C | 0.0 |
| CC(C)/C(F)=C/CO | 9.2 ± 0.6 |
| CC(C)[C@H](F)[C@H]1CO1 | 21.2 ± 0.6 |

| isomer | energy |
|---|---|
| C[C@H]1CC(C)(Cl)C[C@@H]1C | 0.0 |
| CCC(C)C/C(C)=C\Cl | 18.4 ± 0.6 |
| C[C@H]1C[C@](C)(CCl)[C@@H]1C | 19.9 ± 0.6 |
| C=C(CCl)CC(C)CC | 20.0 ± 0.6 |
| C=C[C@@H](C)C[C@H](C)CCl | 20.1 ± 0.6 |
| C=CC(C)C(C)(C)CCl | 20.6 ± 0.6 |
| C=CCC(C)(CC)CCl | 20.6 ± 0.6 |

| isomer | energy |
|---|---|
| CN1CCC=C1Br | 0.0 |
| C/N=C(\Br)C1CC1 | 6.5 ± 0.5 |
| C=[N+]1CCC[C-]1Br | 24.2 ± 0.5 |
| C[N+]1=CCC[C-]1Br | 26.9 ± 0.5 |